Calculated reaction path (gas phase, electronic energies; from a machine-learned potential, ±6 kJ/mol)

C#CN1OC(=O)C1=O → C#CN=C=O.O=C=O (retro-[2+2] cycloaddition)

Start (Å)
C -1.67 1.83 -0.29
C -0.69 1.16 -0.06
N 0.42 0.47 0.26
O 1.19 -0.05 -0.91
C 1.29 -1.30 -0.32
O 1.87 -2.26 -0.70
C 0.39 -0.84 0.85
O -0.14 -1.27 1.81
H -2.53 2.41 -0.49

Saddle point (Å), 101 kJ/mol above the start
C -1.81 1.98 0.41
C -0.79 1.29 0.32
N 0.32 0.67 0.15
O 1.48 -0.50 -1.59
C 1.49 -1.35 -0.62
O 2.05 -2.38 -0.39
C 0.38 -0.73 0.32
O -0.27 -1.37 1.07
H -2.70 2.55 0.48

Product (Å), -314 kJ/mol from the start
C -1.61 1.88 0.00
C -1.13 0.79 0.21
N -0.54 -0.39 0.35
O 1.78 0.21 -1.94
C 2.14 -0.47 -1.08
O 2.51 -1.16 -0.22
C -0.53 -1.30 1.15
O -0.42 -2.24 1.82
H -2.04 2.83 -0.16

Changing bonds at start, saddle and product (Å; atoms numbered as listed): N3-O4 1.50, 2.39, 3.32; C5-C7 1.55, 1.58, 3.58